Isomers by computed energy, kcal/mol (electronic energies, gas phase; best shapes found; from a machine-learned potential, ±0.4 kcal/mol)

C/C(N)=N/C=S  0.0
CC1N=CSN1  10.8
CC(=N)/N=C\S  11.2
CC1N=S=CN1  39.9